Calculated relative energies of isomers, kJ/mol (gas phase, electronic energies; best shapes found; machine-learned potential)

CCCCSS/C=C/N < C=C(C)CSSCCN < C=CCCSSCCN < NCCSSCC1CC1 < CC(N)S(=S)CC1CC1
0, 14 ± 3, 36 ± 3, 55 ± 3, 84 ± 3

---

O=[N+]([O-])CSSCCO < O=NOCSSCCO < O=NCSS(=O)CCO < [O-]/[N+](O)=C\SSCCO < [O-]/[N+](O)=C/SSCCO
0, 1 ± 3, 44 ± 3, 56 ± 3, 57 ± 3

---

Nc1ccc(CSSCS)cc1 < NC1=C[C@H]2SCSSC[C@@H]2C=C1 < N=C1C=CC(CSSCS)=CC1 < SCSSCC1=C[C@H]2N[C@H]2C=C1
0, 84 ± 4, 123 ± 4, 200 ± 4

---

CC(=O)CSSCCN < NCCSSCCC=O < NCCSSCC1CO1 < [CH2-]/[O+]=C\CSSCCN
0, 31 ± 3, 122 ± 3, 304 ± 3

---

N#CCCSCSB(O)O < N#CCCSSCB(O)O < N=C=CCSSCB(O)O
0, 7 ± 3, 139 ± 3

---

CC(C=C=O)=C1C=C1 < C=CC1=C(C)C1=C=O < CC(=C=C=O)C1=CC1
0, 7 ± 1, 17 ± 1

---

CCC(NS)C(C)=O < CC/C(=N\S)C(C)O < CC/C(NS)=C(/C)O
0, 8 ± 2, 46 ± 2

---

NC1CSSC[SiH2]O1 < NC(=O)CSSC[SiH3] < N=C(O)CSSC[SiH3] < N/C(O)=C\SSC[SiH3]
0, 98 ± 2, 147 ± 2, 173 ± 2

---

CCC(=C=C=C=O)C=C=O < C#COC(=C=O)C#CCC < C#COC(=C=C1CC1)C=O
0, 202 ± 2, 228 ± 2

---

C=C=C1C(=O)[SiH2]N1SC < C=C=CN([SiH]=C=O)SC < C=CC1=C([O-])[SiH2]N1[S+]=C
0, 39 ± 3, 85 ± 9